[R]C1CO1 with dimethylamine: calculated barriers for 8 substituents R (electronic energies, gas phase; relative to separate molecules; lowest routes found; ±3 kJ/mol)

R = allyl: C=CCC1CO1.CNC → C=CCC(O)CN(C)C

| R | barrier (kJ/mol) | reaction energy (kJ/mol) |
|---|---|---|
| dimethylamino | 182 | -147 |
| H | 192 | -150 |
| silyl | 188 | -143 |
| 2-oxopropyl | 166 | -148 |
| allyl | 186 | -149 |
| fluoromethyl | 176 | -153 |
| nitro | 147 | -172 |
| oxiranyl | 181 | -152 |